Reactions found by calculation (electronic energies, gas phase; products apart; machine-learned potential, ±3 kJ/mol)

FC(F)(F)C[NH:2]C(CCl)=[O:1] → FC(F)(F)C/[N:2]=C(\CCl)[OH:1] ([1,3] hydrogen shift): broken N2–H3; formed O1–H3; Ea = 212 kJ/mol; energy change +65 kJ/mol

FC(F)(F)CNC([CH2:1]Cl)=[O:2] → FC(F)(F)CN/C(=[CH:1]\Cl)[OH:2] ([1,3] hydrogen shift): broken C1–H3; formed O2–H3; Ea = 273 kJ/mol; energy change +105 kJ/mol

O=C(CCl)N[CH2:1][C:2](F)(F)[F:3] → O=C(CCl)N[CH:1]=[C:2](F)F.[FH:3] (loss of hydrogen fluoride): broken C1–H4, C2–F3; formed F3–H4; Ea = 318 kJ/mol; energy change +133 kJ/mol

FC(F)(F)[CH2:3][NH:2]C(CCl)=[O:1] → FC(F)(F)[CH2:3][O:1]C(CCl)=[NH:2] ([1,3] shift of a group): broken N2–C3; formed O1–C3; Ea = 318 kJ/mol; energy change +78 kJ/mol

O=[C:2]([CH2:1]Cl)[NH:3]CC(F)(F)F → FC(F)(F)C[NH2:3].O=[C:2]=[CH:1]Cl (fragmentation): broken C1–H4, C2–N3; formed N3–H4; Ea = 341 kJ/mol; energy change +201 kJ/mol

O=[C:2]([CH2:1]Cl)[NH:3]CC(F)(F)F → Cl[CH3:1].O=[C:2]=[N:3]CC(F)(F)F (loss of chloromethane): broken C1–C2, N3–H4; formed C1–H4; Ea = 375 kJ/mol; energy change +83 kJ/mol